Easiest reactions found, calculated (gas phase, electronic energies; relative to separate molecules; products apart, ions in contact; closed-shell steps only; machine-learned potential)

reaction, barrier, reaction energy (kJ/mol)
CC(F)(Cl)CN >> C=C(F)CN.Cl  213 ± 2  95 ± 2
CC(F)(Cl)CN >> C/C(F)=C\N.Cl  232 ± 2  86 ± 2
CC(F)(Cl)CN >> C/C(F)=C/N.Cl  233 ± 2  73 ± 2
CC(F)(Cl)CN >> C=C(Cl)CN.F  259 ± 2  77 ± 2
CC(F)(Cl)CN >> CC(F)C=N.Cl  264 ± 2  73 ± 2
CC(F)(Cl)CN >> C/C(Cl)=C/N.F  276 ± 2  45 ± 2
CC(F)(Cl)CN >> CC1(Cl)CN1.F  301 ± 2  113 ± 2
CC(F)(Cl)CN >> NCC(F)CCl  325 ± 2  23 ± 2
O=CC(O)O.O=c1cccco1 >> O=C[C@@H](O)O[C@]1(O)C=CC=CO1  167 ± 2  21 ± 2
O=CC(O)O.O=c1cccco1 >> O=C1OC=CCC1OC=C(O)O  181 ± 2  3 ± 2
O=CC(O)O.O=c1cccco1 >> O=C1CC=CC(C(=O)C(O)O)O1  183 ± 2  -61 ± 2
O=CC(O)O.O=c1cccco1 >> O=C1CC(C(=O)C(O)O)C=CO1  259 ± 2  -73 ± 2
O=CC(O)O.O=c1cccco1 >> O=C[C@@H](O)O[C@H]1CC=COC1=O  260 ± 2  -16 ± 2
O=CC(O)O.O=c1cccco1 >> O=c1cc(C(O)C(O)O)cco1  304 ± 2  -86 ± 2
BO[C@@H](O)[C@](F)(CO)OC >> BO.COC(F)(C=O)CO  127 ± 3  51 ± 3
BO[C@@H](O)[C@](F)(CO)OC >> BO/C(O)=C(\CO)OC.F  268 ± 3  82 ± 3
BO[C@@H](O)[C@](F)(CO)OC >> BOC(O)/C(F)=C/O.CO  359 ± 3  94 ± 3
BO[C@@H](O)[C@](F)(CO)OC >> BO[C@@H](O)[C@@](O)(F)COC  371 ± 3  -19 ± 3
C=CC(=C)N(C)C(C)(O)OC >> C=C/C(C)=N\C.COC(C)=O  121 ± 3  -44 ± 3
C=CC(=C)N(C)C(C)(O)OC >> C=CC(=C)N(C)C(C)=O.CO  195 ± 3  -16 ± 3
C=CC(=C)N(C)C(C)(O)OC >> C=CC(=C)N(C)C(=C)O.CO  202 ± 3  88 ± 3
C=CC(=C)N(C)C(C)(O)OC >> C=C(O)OC.C=C/C(C)=N/C  250 ± 3  63 ± 3
C=CC(=C)N(C)C(C)(O)OC >> C=C[C-](C)[N+](=C)C(C)(O)OC  309 ± 9  118 ± 3
C#CC/C=C(/[O-])O >> C#C.C=CC(=O)[O-]  118 ± 1  -25 ± 1
C#CC/C=C(/[O-])O >> C=CC(=O)O.[C-]#C  130 ± 1  111 ± 1
C#CC/C=C(/[O-])O >> [CH-]=C(O)CC=C=O  175 ± 1  140 ± 1
C#CC/C=C(/[O-])O >> C#C/C=C/[C-]=O.O  175 ± 1  143 ± 1
C#CC/C=C(/[O-])O >> O=C(O)C1C=[C-]C1  196 ± 2  70 ± 1
C#CC/C=C(/[O-])O >> O=C=CC/[C-]=C\O  202 ± 1  142 ± 1
CCNO/C(C)=C\N=N >> CC(=O)CN=N.CC=N  139 ± 3  -123 ± 3
CCNO/C(C)=C\N=N >> CCNOC1(C)C=NN1  230 ± 3  35 ± 3
CCNO/C(C)=C\N=N >> CC(=O)[C@@H](N=N)[C@@H](C)N  239 ± 3  -210 ± 3
CCNO/C(C)=C\N=N >> C=C=CN=N.CCNO  346 ± 3  145 ± 3
CC1CSN=C1S >> CC1CSNC1=S  136 ± 2  -12 ± 2
CC1CSN=C1S >> CCCSN=C=S  319 ± 2  25 ± 2
CC1CSN=C1S >> CC(C)=C(S)N=S  344 ± 2  123 ± 9
O/C=N/C([SiH3])C#CF >> O=CNC([SiH3])C#CF  154 ± 2  -40 ± 2
O/C=N/C([SiH3])C#CF >> O/C=N/C=C=C(F)[SiH3]  172 ± 3  -75 ± 2
O/C=N/C([SiH3])C#CF >> FC=C=C[SiH3].N#CO  211 ± 3  14 ± 2
O/C=N/C([SiH3])C#CF >> OC1=NC=C([SiH3])C1F  233 ± 2  -213 ± 2
O/C=N/C([SiH3])C#CF >> OC1N=C([SiH3])C=C1F  247 ± 2  -162 ± 2
O/C=N/C([SiH3])C#CF >> O=CN1/C(=C/F)C1[SiH3]  258 ± 2  -42 ± 2
CC1(F)CCC=C=C1Cl >> C#C/C(Cl)=C(\C)F.C=C  205 ± 3  90 ± 3
CC1(F)CCC=C=C1Cl >> C=C(C)F.C=CC#CCl  232 ± 3  97 ± 3
CC1(F)CCC=C=C1Cl >> CC1=CCC=C=C1Cl.F  254 ± 3  113 ± 3
CC1(F)CCC=C=C1Cl >> CC1(F)C#CC=CC1.Cl  271 ± 3  122 ± 3
CC1(F)CCC=C=C1Cl >> C[C@@]1(F)C(Cl)=C[C@@H]2C[C@@H]21  331 ± 3  -133 ± 3
CNSN=C=O >> CN=S.N#CO  187 ± 2  209 ± 9
CNSN=C=O >> CNSOC#N  213 ± 2  91 ± 2
CNSN=C=O >> C=[NH+][S-].N=C=O  218 ± 2  69 ± 2
CNSN=C=O >> CN=S.N=C=O  223 ± 9  105 ± 9
CNSN=C=O >> C=[NH+]S/N=C/[O-]  228 ± 2  159 ± 2
CNC(C)/C(C)=C(\N)O >> CNC(C)/C(C)=C(\[NH3+])[O-]  172 ± 3  68 ± 3
CNC(C)/C(C)=C(\N)O >> CN[C@@H](C)[C@@H](C)C(N)=O  202 ± 3  -103 ± 3
CNC(C)/C(C)=C(\N)O >> C.CN/C=C(\C)C(=N)O  243 ± 3  3 ± 3
CNC(C)/C(C)=C(\N)O >> C/C=C(\C)C(N)O.C=N  254 ± 3  91 ± 3
CNC(C)/C(C)=C(\N)O >> CNC(C)C(C)=C=N.O  270 ± 3  101 ± 3
CNC(C)/C(C)=C(\N)O >> C.CN/C=C(/C)C(=N)O  335 ± 3  0 ± 3
C=C1[SiH2]CN=CC1C >> C=C1[SiH2]CN2CC12C  258 ± 9  61 ± 2
C=C1[SiH2]CN=CC1C >> C=N[C@@H]1CC(=[SiH2])[C@H]1C  284 ± 3  192 ± 2
C=C1[SiH2]CN=CC1C >> C[C@@H]1[C@@H]2N=C[SiH2][C@]12C  294 ± 2  22 ± 2
C=C1[SiH2]CN=CC1C >> C=C1[SiH2]CN[C]C1C  331 ± 2  143 ± 2
C=C1[SiH2]CN=CC1C >> C=CC1(C)C=NC[SiH2]1  395 ± 2  6 ± 2